Isomers, calculated energies in kcal/mol (electronic energies, gas phase; best shapes found)

| isomer | energy |
|---|---|
| C=C(O)P(CO[SiH3])OC | 0.0 |
| CO[SiH2]CC1(O)OCP1 | 2.1 ± 0.6 |
| COP(CO)C(=O)C[SiH3] | 9.7 ± 0.6 |
| COP1COC1(O)C[SiH3] | 17.9 ± 0.6 |

---

| isomer | energy |
|---|---|
| C=C1CC(=S)NC1C | 0.0 |
| C=C(C)C(C)N=C=S | 9.2 ± 0.6 |
| C=C1CC(S)=NC1C | 10.2 ± 0.6 |
| C=CC1(C)CC(S)=N1 | 32.2 ± 0.6 |
| C[C@@H]1N2C(=S)C[C@]12C | 41.3 ± 0.6 |

---

| isomer | energy |
|---|---|
| CCC(=CNC=O)CC | 0.0 |
| CCC1=CNC(O)CC1 | 1.9 ± 0.6 |
| CC[C@@]12CC[C@@H](NC1)O2 | 3.2 ± 0.6 |
| CCC(C=N)CCC=O | 12.6 ± 0.6 |
| CC/C(=C/N)CCC=O | 13.5 ± 0.6 |

---

| isomer | energy |
|---|---|
| CC(C=O)CO[SiH3] | 0.0 |
| CC(CO)C(=O)[SiH3] | 24.2 ± 0.5 |
| C/C(CO)=C(/O)[SiH3] | 29.1 ± 0.5 |
| CC(CO)C(O)=[SiH2] | 52.1 ± 0.5 |

---

| isomer | energy |
|---|---|
| O=C(F)/C(Cl)=C\S | 0.0 |
| O=C(F)/C(S)=C\Cl | 4.3 ± 0.5 |
| O/C(F)=C(/Cl)C=S | 9.8 ± 0.5 |
| O=C=C(Cl)C(F)S | 27.6 ± 0.5 |

---

| isomer | energy |
|---|---|
| CSN1CC(Br)=CC1=O | 0.0 |
| CSNCC(Br)=C=C=O | 48.3 ± 0.6 |
| CSN1CC(Br)=C=C1O | 59.3 ± 0.6 |
| [CH2-][S+]1NCC1(Br)C=C=O | 72.2 ± 0.6 |
| C/[S+]=N/CC(Br)C#C[O-] | 87.8 ± 2.1 |